Calculated reaction energies (gas phase, electronic energies; relative to separate molecules; products apart, ions in contact; closed-shell steps only; machine-learned potential, ±0.6 kcal/mol)

product, reaction energy (kcal/mol)

Reactions of C=C/C(OC(C)=O)=[O+]/C
COC1=CC[O+]=C(C)O1	5  (ring closure (ring of 6))
C=C=C(OC)OC(C)=[OH+]	32  ([1,5] hydrogen shift)
C=CC(=O)O/C(C)=[O+]\C	-3  ([1,5] shift of a group)
C=C1OCC/C(=[O+]/C)O1	8

* * *

Reactions of CC(C)(CO)C(=O)O
C=O.CC(C)=C(O)O	48  (loss of formaldehyde)
CC1(C)COC1(O)O	23
CC1(C)COC1=O.O	21  (loss of water)
C=C(C)C.O=C(O)O	11
CC(C)CO.O=C=O	-2  (loss of carbon dioxide)
CC(C)(C=O)C(=O)O.[H][H]	29  (loss of hydrogen)
C=O.CC(C)C(=O)O	22  (loss of formaldehyde)
CCC(C)(O)C(=O)O	0

* * *

Reactions of CC[BH-]1CC(CN)[NH2+]1
C=CCN.CCBN	-3  (retro-[2+2] cycloaddition)
C=C1C[BH-](CC)[NH2+]1.N	19  (loss of ammonia)
CC[BH-](C)[NH2+]/C=C/N	7
C=N.CC[BH-]1CC[NH2+]1	28

* * *

Reactions of C=[O+]Cc1ccc(C#N)cc1
N#CC1=CC2COCC2=C[CH+]1	10  (ring closure (ring of 5))

* * *

Reactions of CC(=O)NCF.N[C@H]1C[C@@H]1C=O
CC(=O)N[C@H]1C[C@@H]1C=O.NCF	-3

* * *

Reactions of C=C1C=CC1(C)NO
C=C=C/C=C(\C)NO	1  (ring opening)
C=C=C/C=C(/C)NO	1  (ring opening)
C=C1CC=C1C.N=O	29
C=CC(=C)/C(C)=N/O	-23
C=C1C[C@H]2ON[C@@]12C	8

* * *

Reactions of C/N=C(\C=C=O)C(N)C(C)C
C/N=C(\C=C\[O-])C(=[NH2+])C(C)C	23  ([1,4] hydrogen shift)

* * *

Reactions of COC(O)NCF
CO.O=CNCF	4  (loss of methanol)
CO.O/C=N/CF	15  (loss of methanol)
CO/C=N/CF.O	10  (loss of water)
CO.O/C=N\CF	16  (loss of methanol)

* * *

Reactions of CC1NC=C1S.N#C[N-]C12N3N1[S+]32
C[C@H]1N[C@@H](C2(NC#N)N3SN32)C1=S	-40

* * *

Reactions of CCC(C)(C)/C(N)=C\N=N
C[C@H]1[N+]([NH-])=C[C@@H](N)C1(C)C	5

* * *

Reactions of C/C(CCl)=C(\C)[NH+]1[BH2-]C1
C=C(C)/C(C)=[NH+]/C[BH2-]Cl	-14
C/C(CCl)=C(\C)N1BC1.[H][H]	26  (loss of hydrogen)
BC/N=C(\C)C(C)CCl	5

* * *

Reactions of Cl[C@H]1N[C@@H]2NCCN21
C1=NC2NCCN12.Cl	16  (loss of hydrogen chloride)
N=C[N+]1=CNCC1.[Cl-]	-10  (loss of chloride)
N=CNCC/N=C/Cl	-8